Addition, calculated reaction energy and barrier (gas phase, electronic energies; relative to separate molecules)

reaction energy, barrier in kJ/mol
FC1=CNCN1.N=CC(N)(O)F → N[C@H](N1C=C(F)NC1)[C@](N)(O)F: -83 ± 4, 149 ± 4
C/N=C(/N)C#N.C=NC1=CC1 → C=NC1=CC1C(=N)/C(N)=N\C: -49 ± 3, 116 ± 3
C#COC.C=C(F)C1CC1 → C=C(CC(F)=C1CC1)OC: -161 ± 3, 148 ± 3
C/C=C(/N)N=O.Cl[C@H]1O[C@@H]1Cl → CC[C@@](N)(N=O)[C@]1(Cl)O[C@@H]1Cl: -69 ± 3, 185 ± 9
C=C1CC1.CC#CCN → CC(=C=CN)C1(C)CC1: -165 ± 3, 138 ± 3
CC(C=O)C=O.N=C(N)CCS → C[C@H](C=O)[C@H](O)N/C(N)=C\CS: -29 ± 4, 121 ± 4